Lowest calculated barriers found (gas phase, electronic energies; relative to separate molecules; from a machine-learned potential, ±0.8 kcal/mol)

reaction, barrier, reaction energy (kcal/mol)
C=C=NC(C)Br.C=NC1=CC1F >> C=C1[C@@H]2C(=NCN1[C@H](C)Br)[C@H]2F  26.1  -39.6
C=C=NC(C)Br.C=NC1=CC1F >> C[C@@H](Br)/N=C1/CN=C2[C@H](F)[C@H]2C1  31.5  -45.7
C=C=NC(C)Br.C=NC1=CC1F >> C#CN([C@@H](C)Br)[C@]1(N=C)C[C@H]1F  35.6  -22.1